[1,4] hydrogen shift, calculated (gas phase, no zero-point energy; closed-shell steps only)

(reaction energy, barrier; kcal/mol)
- [O-]/C(=C/CB(O)O)OO → O=[B-](O)CCC(=O)OO: -4.2 ± 0.6, 10.7 ± 0.6
- O=CC=C=C(O)N[SiH3] → [O-]/C=C/C=C(\O)[NH+]=[SiH2]: +12.2 ± 2.1, 26.1 ± 0.6
- O=CN1NCCC1F → O/C=[N+]1\[N-]CCC1F: +30.2 ± 0.6, 35.8 ± 0.6
- CB(P)C(C)(O)O → C[B-](=P)C(C)(O)[OH2+]: +37.5 ± 0.5, 38.3 ± 0.5
- CC(C)CC/C(S)=C(/N)O → CC(C)CC/C([SH2+])=C(/[NH-])O: +46.8 ± 0.7, 57.1 ± 0.7
- CN=C=C=CC=N → C=[N+]=C=C/C=C\[NH-]: +6.2 ± 0.5, 57.1 ± 0.6
- FC(=S)N1CSCP1 → F/C(S)=[N+]1/CSC[P-]1: +37.8 ± 0.6, 62.2 ± 0.6
- CC1CN(C)C(=C=O)C1=O → CC1C=[N+](C)C(C=O)=C1[O-]: -3.3 ± 0.7, 64.8 ± 0.8
- C=NC1=C(Br)CSCP1C → C=NC1=P(C)=CSCC1Br: +30.3 ± 0.7, 67.5 ± 0.9
- C=C(O)C(=O)PC → C=[PH]=C(O)C(=C)O: +57.6 ± 2.1, 74.2 ± 2.1
- ClC=C=C1OCC1Br → Cl/C=C/[C-]1[O+]=CC1Br: +30.9 ± 2.1, 81.3 ± 0.6
- C/C=C\SC → [CH2-]/[S+]=C/CC: +35.6 ± 0.3, 83.3 ± 2.0